Lowest calculated barriers found (gas phase, no zero-point energy; reactants and products apart)

reaction, reaction energy, barrier (kcal/mol)
C=C(Cl)C(=O)S.CC(=S)N=S>>C=C(Cl)C(=S)OSNC(C)=S  -28.9 ± 2.1  1.5 ± 2.1
C=C(Cl)C(=O)S.CC(=S)N=S>>CC(=S)N1CC(Cl)=C(S)OS1  -27.3 ± 2.1  9.4 ± 2.1
C=C(Cl)C(=O)S.CC(=S)N=S>>C=C(Cl)C1(S)OSC(C)=NS1  -21.1 ± 2.1  16.1 ± 2.1
CN(C#CN)COOCCl>>C=O.CN=C=CN.O=CCl  -45.7 ± 0.7  34.0 ± 0.7
CN(C#CN)COOCCl>>CN(C#CN)CO.O=CCl  -54.5 ± 0.7  41.4 ± 2.1